Computed reactant, transition state and product (gas phase, no zero-point energy; machine-learned potential, ±0.8 kcal/mol)

C=C=C(C)N(C)C(NC)ON → C=C=C(C)N(C)/C=N/C.[NH3+][O-]

26
reactant, positions in Å
C 1.3 0.1 -2.6
C 0.2 0.3 -1.8
C -0.9 0.3 -1.1
C -2.2 0.6 -1.8
N -1.1 0.0 0.3
C -1.9 0.9 1.0
C -0.0 -0.5 1.1
N 0.8 -1.5 0.4
C 1.7 -2.2 1.3
O 0.7 0.5 1.9
N 1.6 1.2 1.0
H 1.9 1.0 -2.8
H 1.5 -0.8 -3.0
H -2.0 0.6 -2.9
H -2.6 1.6 -1.6
H -2.9 -0.1 -1.6
H -1.5 1.9 1.2
H -2.9 1.0 0.5
H -2.1 0.5 2.0
H -0.5 -1.1 1.9
H 1.3 -1.0 -0.3
H 2.2 -2.9 0.7
H 2.3 -1.6 1.9
H 1.0 -2.8 2.0
H 2.4 1.3 1.5
H 1.1 2.1 0.9

26
transition state, 26.7 kcal/mol above the reactant
C 1.0 0.7 -2.5
C -0.1 0.6 -1.7
C -1.1 0.3 -1.0
C -2.5 0.2 -1.7
N -1.1 0.1 0.4
C -1.8 1.2 1.2
C -0.1 -0.6 1.0
N 0.7 -1.3 0.4
C 1.4 -2.3 1.3
O 1.2 1.0 1.5
N 2.2 0.6 0.6
H 1.3 1.7 -2.7
H 1.5 -0.1 -2.9
H -2.4 0.3 -2.8
H -3.2 1.0 -1.3
H -2.9 -0.7 -1.5
H -1.2 2.1 1.2
H -2.8 1.4 0.8
H -1.9 0.8 2.2
H -0.3 -0.7 2.1
H 1.7 -0.5 0.2
H 2.3 -2.6 0.8
H 1.5 -1.9 2.3
H 0.7 -3.2 1.3
H 3.1 0.5 1.1
H 2.3 1.3 -0.1

26
product, +18.0 kcal/mol relative to the reactant
C 0.9 0.5 -2.5
C -0.1 0.4 -1.7
C -1.2 0.2 -1.0
C -2.6 0.1 -1.6
N -1.2 0.1 0.4
C -1.7 1.2 1.2
C -0.3 -0.7 1.0
N 0.6 -1.5 0.4
C 1.3 -2.4 1.3
O 1.5 1.4 1.5
N 2.2 0.8 0.5
H 1.3 1.5 -2.8
H 1.4 -0.4 -2.9
H -2.5 0.3 -2.7
H -3.2 0.9 -1.2
H -3.0 -0.8 -1.4
H -0.9 2.0 1.2
H -2.6 1.6 0.7
H -1.9 0.9 2.2
H -0.4 -0.7 2.1
H 1.8 -0.1 0.2
H 2.4 -2.3 1.2
H 1.1 -2.2 2.4
H 1.1 -3.4 1.1
H 3.2 0.6 0.9
H 2.3 1.5 -0.2

Changing bonds at start, saddle and product (Å; atoms numbered as listed): C7-O10 1.45, 2.08, 2.74; N8-H21 1.01, 1.29, 1.90; N11-H21 2.50, 1.27, 1.04